Computed reactions, easiest found (gas phase, electronic energies; reactants and products apart)

product, barrier, reaction energy (kcal/mol)

Start: COC(=O)OC.[N-]=[N+]=N
COC(O)(N=[N+]=[N-])OC	31.2 ± 0.6	+7.6 ± 0.6  (addition)
COC1(OC)NN=NO1	41.3 ± 0.6	+24.1 ± 0.6  ([3+2] cycloaddition)
COC1(OC)NO1.N#N	45.0 ± 2.1	+6.3 ± 0.6
COC(=O)OC/N=N\N	54.7 ± 0.6	-8.8 ± 0.6  (addition)
COC1(OC)N=NNO1	60.8 ± 0.6	+40.6 ± 0.7  ([3+2] cycloaddition)
CN=[N+]=[N-].COC(=O)O	77.1 ± 0.7	-4.0 ± 0.6

* * *

Start: C#CCCOC(=O)OC.[N-]=[N+]=N
C=C(CCOC(=O)OC)N=[N+]=[N-]	24.6 ± 0.8	-34.9 ± 0.8  (addition)
C#CCCOC1(OC)NN=NO1	41.1 ± 0.8	+24.1 ± 0.8  ([3+2] cycloaddition)
C#CCC[O+]([NH-])C(=O)OC.N#N	49.9 ± 2.2	+40.7 ± 0.9  (substitution at nitrogen)

* * *

Start: COC(=O)OCS(C)=O.[N-]=[N+]=N
COC(O)(N=[N+]=[N-])OCS(C)=O	34.0 ± 0.8	+1.8 ± 0.8  (addition)
COC1(OCS(C)=O)NN=NO1	40.8 ± 0.8	+18.2 ± 0.8  ([3+2] cycloaddition)

* * *

Start: Br.C#CCOC(=O)OC
C#CCOC(O)(Br)OC	16.7 ± 0.6	+9.0 ± 0.7  (addition)
C=C(Br)COC(=O)OC	37.4 ± 0.7	-34.4 ± 0.7  (addition)
COC(=O)OC/C=C/Br	42.0 ± 0.6	-33.6 ± 0.7  (addition)

* * *

Start: Br.COC(=O)COC(=O)OC
CO.COC(=O)COC(=O)Br	35.4 ± 0.8	+14.0 ± 0.8
COC(=O)Br.COC(=O)CO	35.5 ± 0.8	+9.2 ± 0.8
CBr.COC(=O)COC(=O)O	56.7 ± 0.8	-6.5 ± 0.8
COC(=O)OCC(OC)OBr	86.7 ± 2.2	+42.5 ± 0.8  (addition)

* * *

Start: Br.C=C(C)COC(=O)OC
COC(=O)OCC(C)(C)Br	30.2 ± 0.7	-23.4 ± 0.7  (addition)
C=C(C)COC(=O)Br.CO	32.1 ± 0.7	+12.8 ± 0.7
C=C(C)CO.COC(=O)Br	33.5 ± 0.7	+12.0 ± 0.8
COC(=O)OCC(C)CBr	39.2 ± 0.7	-20.5 ± 0.7  (addition)

* * *

Start: Br.COC(=O)OCC(C)=O
COC(O)(Br)OCC(C)=O	16.4 ± 0.7	+9.5 ± 0.7  (addition)
COC(=O)OCC(C)(O)Br	22.1 ± 0.7	-13.4 ± 0.7  (addition)
CC(=O)COC(=O)Br.CO	33.6 ± 0.7	+13.9 ± 0.7
C.COC(=O)OCC(=O)Br	54.7 ± 0.7	-0.9 ± 0.7

* * *

Start: Br.COC(=O)OCP(C)C
COC(=O)Br.CP(C)CO	33.5 ± 0.7	+13.1 ± 0.7